[1,3] shift of a group, calculated barrier and reaction energy (electronic energies, gas phase; closed-shell steps only)

(barrier, reaction energy; kJ/mol)
CSC(C)OC1=C(C)C1>>CS[C@@H](C)[C@]1(C)CC1=O  226 ± 9  -125 ± 3
CCC(=O)N(C)CC>>CCO/C(CC)=N/C  297 ± 2  +70 ± 2
CCC1=C(CC)C(C)(O)O1>>CCC1=C(C)OC1(O)CC  339 ± 2  -1 ± 2
O=C1CC(C(F)F)C(=O)N1>>N=C1CC(C(F)F)C(=O)O1  400 ± 3  +79 ± 3
NCC1CC(=O)NC1=O>>N=C1CC(CN)C(=O)O1  394 ± 3  +75 ± 3
C=COC1CCN=C=C1C>>C=CO[C@@H]1CC[C@]1(C)C#N  134 ± 9  -163 ± 3
O=C1CC(Br)C(=O)N1>>N=C1OC(=O)CC1Br  356 ± 2  +74 ± 2
CC(=C=S)C([SiH3])Cl>>C/C(=C\Cl)C([SiH3])=S  201 ± 2  -23 ± 2
FC1=C(C(=S)Cl)C1>>FC1(Cl)CC1=C=S  193 ± 2  -55 ± 2
N=C1CC/C1=C(/S)OF>>N=C1CCC1(F)C(=O)S  28 ± 9  -380 ± 3